Lowest calculated barriers found (gas phase, electronic energies; reactants and products apart; machine-learned potential)

CC(=O)N=S.CC1(CP)CC1

| product | reaction energy (kJ/mol) | barrier (kJ/mol) |
|---|---|---|
| CC(=O)[N+]1([S-])CCC1(C)CP | -110 ± 9 | 147 ± 9 |
| C/C(O)=[N+](\[S-])CC1(CP)CC1 | -112 ± 9 | 169 ± 9 |

C=C=NC(=C)ON

| product | reaction energy (kJ/mol) | barrier (kJ/mol) |
|---|---|---|
| C=C1[N-]C(=C)O[NH2+]1 | 40 ± 2 | 65 ± 2 |
| C=C1CC(ON)=N1 | -39 ± 2 | 140 ± 2 |
| NOC1=N[C]CC1 | 97 ± 2 | 213 ± 2 |
| C#C/N=C(\C)ON | -10 ± 2 | 215 ± 2 |
| C#CON.CC#N | 88 ± 2 | 248 ± 2 |

C/C(=C\NCO)CCPCl

| product | reaction energy (kJ/mol) | barrier (kJ/mol) |
|---|---|---|
| C/C(=C\N)CCPCl.C=O | 78 ± 3 | 191 ± 3 |
| C=O.CC(C=N)CCPCl | 75 ± 3 | 200 ± 3 |
| C=N/C=C(\C)CCPCl.O | 47 ± 3 | 247 ± 3 |
| CC1(CCPCl)CNCO1 | -30 ± 3 | 331 ± 3 |